Easiest reactions found, calculated (electronic energies, gas phase; reactants and products apart; closed-shell steps only; machine-learned potential, ±0.8 kcal/mol)

**C/C(Cc1ccccc1)=N\O**
  CC(Cc1ccccc1)N=O   Ea = 84.4 kcal/mol, ΔE 18.3 kcal/mol

* * *

**BC1=COC1.CB(CO)CF**
  BF.CB(CO)CC1=COC1   Ea = 37.8 kcal/mol, ΔE -35.9 kcal/mol
  B/C(=C/C(O)B(C)CF)CO   Ea = 63.4 kcal/mol, ΔE -29.0 kcal/mol

* * *

**CC(=O)OC/C(=N/O)C(N)=O**
  CC(=O)OC/C(=N/O)C(=N)O   Ea = 46.9 kcal/mol, ΔE 12.8 kcal/mol
  CC(=O)O/C=C(/[N-]O)C(=[NH2+])O   Ea = 58.9 kcal/mol, ΔE 53.9 kcal/mol
  CC(=O)O/C=C(/NO)C(N)=O   Ea = 65.7 kcal/mol, ΔE 10.4 kcal/mol
  CC(=O)OC/C=N/O.N=C=O   Ea = 82.5 kcal/mol, ΔE 16.0 kcal/mol

* * *

**C/C(Cl)=N\CN.CNCS**
  C.CN(CS)/C(Cl)=N\CN   Ea = 93.0 kcal/mol, ΔE 0.7 kcal/mol
  C.CNCS/C(Cl)=N\CN   Ea = 93.5 kcal/mol, ΔE -0.9 kcal/mol